Computed reactions, easiest found (electronic energies, gas phase; products apart; closed-shell steps only)

Reactant: C=C1C[SiH](/C=N/C)CO1
Product: C=C1C/[Si](=C/NC)CO1
Barrier: 213 ± 3 kJ/mol
Reaction energy: +98 ± 3 kJ/mol

Reactant: C=C1C[SiH](/C=N/C)CO1
Product: C/N=C/[SiH]1CCC(=O)C1
Barrier: 329 ± 9 kJ/mol
Reaction energy: -108 ± 3 kJ/mol

Reactant: C=C1C[SiH](/C=N/C)CO1
Product: C#CC[SiH](/C=N/C)CO
Barrier: 331 ± 3 kJ/mol
Reaction energy: +82 ± 3 kJ/mol

Reactant: C=C1C[SiH](/C=N/C)CO1
Product: C=N/C=[SiH]\COC(=C)C
Barrier: 388 ± 3 kJ/mol
Reaction energy: +154 ± 3 kJ/mol


Reactant: C/C(=C/N=O)NO
Product: Cc1cnon1.O
Barrier: 169 ± 2 kJ/mol
Reaction energy: -160 ± 2 kJ/mol

Reactant: C/C(=C/N=O)NO
Product: CC(=N)C(O)N=O
Barrier: 238 ± 9 kJ/mol
Reaction energy: -122 ± 2 kJ/mol

Reactant: C/C(=C/N=O)NO
Product: CC(=C=NO)NO
Barrier: 248 ± 2 kJ/mol
Reaction energy: +60 ± 2 kJ/mol

Reactant: C/C(=C/N=O)NO
Product: CC1(CN=O)NO1
Barrier: 288 ± 2 kJ/mol
Reaction energy: +69 ± 2 kJ/mol


Reactant: N#CC1=C(O)P(ON)[C@@H]2N[Si@H]12
Product: N#CC1=C(O)P=CN[SiH]1ON
Barrier: 127 ± 3 kJ/mol
Reaction energy: -221 ± 3 kJ/mol

Reactant: N#CC1=C(O)P(ON)[C@@H]2N[Si@H]12
Product: N#CC1=[SiH]NC=P(ON)=C1O
Barrier: 149 ± 9 kJ/mol
Reaction energy: +53 ± 3 kJ/mol

Reactant: N#CC1=C(O)P(ON)[C@@H]2N[Si@H]12
Product: N=C=C1C(=O)P(ON)[C@@H]2N[Si@H]12
Barrier: 151 ± 3 kJ/mol
Reaction energy: +65 ± 3 kJ/mol

Reactant: N#CC1=C(O)P(ON)[C@@H]2N[Si@H]12
Product: N#C[C@@H]1[Si@H]2N[C@H]2P2ON[C@@]12O
Barrier: 238 ± 3 kJ/mol
Reaction energy: +52 ± 3 kJ/mol


Reactant: CC(=O)C(O)(F)C(C)=S
Product: CC(=O)[C@@]1(F)O[C@]1(C)S
Barrier: 179 ± 3 kJ/mol
Reaction energy: +78 ± 3 kJ/mol

Reactant: CC(=O)C(O)(F)C(C)=S
Product: CC(=O)C(=O)C(C)=S.F
Barrier: 207 ± 3 kJ/mol
Reaction energy: +52 ± 3 kJ/mol

Reactant: CC(=O)C(O)(F)C(C)=S
Product: C/C(S)=C(/O)F.C=C=O
Barrier: 209 ± 3 kJ/mol
Reaction energy: +147 ± 3 kJ/mol

Reactant: CC(=O)C(O)(F)C(C)=S
Product: C=C(S)C(O)(F)C(C)=O
Barrier: 273 ± 3 kJ/mol
Reaction energy: +15 ± 3 kJ/mol

Reactant: CC(=O)C(O)(F)C(C)=S
Product: CC(=O)C(=O)F.CC=S
Barrier: 377 ± 3 kJ/mol
Reaction energy: +58 ± 3 kJ/mol

Reactant: CC(=O)C(O)(F)C(C)=S
Product: CC(=S)C(=O)F.CC=O
Barrier: 388 ± 3 kJ/mol
Reaction energy: +57 ± 3 kJ/mol


Reactant: C=C=C(N)N=C=C=NS
Product: N#C/C(CC#CN)=N/S
Barrier: 41 ± 3 kJ/mol
Reaction energy: -176 ± 3 kJ/mol

Reactant: C=C=C(N)N=C=C=NS
Product: C=C1C(=[NH2+])N=C=C1[N-]S
Barrier: 73 ± 3 kJ/mol
Reaction energy: -80 ± 9 kJ/mol

Reactant: C=C=C(N)N=C=C=NS
Product: C=C=C=N.N#C/C=N/S
Barrier: 135 ± 3 kJ/mol
Reaction energy: -46 ± 3 kJ/mol


Reactant: C/C=C(\C)ONC(C)N
Product: CC(=N)N.CCC(C)=O
Barrier: 123 ± 3 kJ/mol
Reaction energy: -189 ± 3 kJ/mol